Calculated reaction energies (gas phase, electronic energies; products apart; closed-shell steps only; from a machine-learned potential, ±0.7 kcal/mol)

Reactions of COC(=N)C(C)C(C)(C)O

| product | reaction energy (kcal/mol) | kind |
|---|---|---|
| CNC(=O)C(C)C(C)(C)O | -19 | [1,3] shift of a group |
| CC(C#N)C(C)(C)O.CO | 12 | loss of methanol |
| COC(=N)C(C)=C(C)C.O | 15 | loss of water |
| C=C(C)C(C)C(=N)OC.O | 16 | loss of water |
| C.COC(=N)C(C)C(C)=O | 9 | loss of methane |